Isomers by computed energy, kcal/mol (gas phase, no zero-point energy; best shapes found; machine-learned potential)

C#CC1NCC1=O < C#COC(=C)C=N < C=C1OC12C=NC2 < C#COC1=CNC1 < [C]1CC2=C(CN2)O1
0.0, 11.8 ± 0.5, 14.3 ± 0.5, 36.4 ± 0.5, 56.0 ± 0.5

---

NN1CSCNC1(F)Cl < N/N=C(\F)NCSCCl < C=NC(F)(Cl)N(N)CS
0.0, 5.8 ± 0.7, 19.6 ± 0.7

---

C=C1COOC1(C)C < C=C(C)C(=C)COO < CC1=C(COO)CC1
0.0, 14.3 ± 0.3, 21.4 ± 0.3

---

C/C(N)=C(/[SiH3])P < CC(=N)C([SiH3])P < CC(N)C([SiH3])=P < C=C([NH3+])[C-]([SiH3])P
0.0, 2.5 ± 0.4, 8.2 ± 0.4, 49.2 ± 0.4

---

C/N=C(\O)CCS < CN/C(O)=C/CS < CNC1(O)CCS1 < CN1SCCC1O
0.0, 6.5 ± 0.5, 7.3 ± 0.5, 8.1 ± 0.5

---

C=C1C(=N)[C@]1(C)[C@@H](C)F < C[C@@]12[C@H](F)C[C@@]13CN[C@H]32 < C/C(=C1\[C]NC1)C(C)F < C[C@@H](F)[C@]1(C)C2=C1NC2
0.0, 6.6 ± 0.7, 16.4 ± 0.7, 57.0 ± 0.7

---

NC1CCC/C1=C\O < C=C(C=O)C(N)CC < CC[C@@H]1N[C@@]1(C)C=O < CCC1[NH2+]C/C1=C/[O-]
0.0, 3.9 ± 0.6, 11.5 ± 0.6, 55.3 ± 0.6

---

COC1=C(C)CC(C)SC1 < CO/C(C)=C1\CSC(C)C1 < C=C(CC(C)=S)C(C)OC < C=CC/C(CS)=C(\C)OC < C=CSCC(=C)C(C)OC
0.0, 1.7 ± 0.7, 16.0 ± 0.7, 21.2 ± 0.7, 23.9 ± 0.7

---

CN(C)C1[SiH2]SC1=O < CN(C)C(=C=O)[SiH2]S < CN(C)C(C#[O+])[SiH2][S-]
0.0, 12.5 ± 0.6, 33.8 ± 0.6

---

COC(C)C1=NC=CC1 < COC(C)C1=CCC=N1 < CO[C@@H](C)[C@H]1C=CC=N1 < CO[C@@H](C)[C@@H]1C=CC=N1 < C[C@@H]1OC[C@]12CCC=N2 < CO[C@@H]1C[C@]12CCC=N2 < CO[C@@H]1C[C@@]12CCC=N2
0.0, 1.1 ± 0.6, 1.2 ± 0.6, 1.5 ± 0.6, 2.9 ± 0.6, 13.7 ± 0.6, 15.6 ± 0.6